Computed reactions, easiest found (gas phase, no zero-point energy; relative to separate molecules; products apart, ions in contact; closed-shell steps only)

reaction, barrier, reaction energy (kJ/mol)
CCN(C)C(C)(N)C#CO -> CN1CCC(O)=CC1(C)N | 284 ± 3 | -207 ± 3
C=C(C)c1cnon1.C=NOCC=O -> C=NOCC1OCC(C)=C2C=NON21 | 137 ± 4 | 39 ± 4
C=C(C)c1cnon1.C=NOCC=O -> C=NO/C=C\OC(C)(C)c1cnon1 | 161 ± 4 | -29 ± 4
C=C(C)c1cnon1.C=NOCC=O -> C=NOCC(=O)CC(C)c1cnon1 | 206 ± 4 | -113 ± 4
CNC(C=O)C(O)=C=S -> CN[C@@H]1C(=O)C(=S)[C@@H]1O | 143 ± 3 | -12 ± 3
CNC(C=O)C(O)=C=S -> C=N.O=C/C=C(\O)C=S | 247 ± 3 | -8 ± 3
CNC(C=O)C(O)=C=S -> CN[C@@H]1C(=C=S)O[C@@H]1O | 259 ± 3 | 53 ± 3
CNC(C=O)C(O)=C=S -> CN/C(=C/O)C(O)=C=S | 305 ± 3 | 24 ± 3
CNC(C=O)C(O)=C=S -> CNCC=O.O=C=C=S | 385 ± 9 | 145 ± 9
C[C@@H](N)S[Si@@H](C)NS -> CC=N.C[SiH](S)NS | 147 ± 2 | 72 ± 2
C[C@@H](N)S[Si@@H](C)NS -> C.C[SiH](NS)SC=N | 362 ± 9 | 60 ± 2
CN1CCNC(Cl)C1 -> CN1CC=NCC1.Cl | 91 ± 2 | 73 ± 2
CN1CCNC(Cl)C1 -> C[N+]12CCNC1C2.[Cl-] | 212 ± 2 | 150 ± 2
CN1CCNC(Cl)C1 -> C[NH+]1CCN[C-](Cl)C1 | 308 ± 2 | 287 ± 2
CN1CCNC(Cl)C1 -> CN1[CH-]C(Cl)[NH2+]CC1 | 341 ± 2 | 308 ± 2
CN1CCNC(Cl)C1 -> CN1[CH-]C[NH2+]C(Cl)C1 | 345 ± 2 | 319 ± 2
CN1CCNC(Cl)C1 -> CN1CCNC1CCl | 511 ± 2 | 28 ± 2
NOC1(S)NO1 -> NOC(=O)NS | 137 ± 9 | -257 ± 2
NOC1(S)NO1 -> NO/C(S)=[NH+]/[O-] | 148 ± 2 | -8 ± 2
NOC1(S)NO1 -> NOC(=S)NO | 160 ± 2 | -92 ± 2
NOC1(S)NO1 -> NOC(=S)ON | 163 ± 2 | -68 ± 2
NOC1(S)NO1 -> NO.S=C1NO1 | 187 ± 2 | 70 ± 2